Computed reactions and their energies (electronic energies, gas phase; relative to separate molecules; products apart, ions in contact; closed-shell steps only; machine-learned potential)

Start: C=C(S)[C@@H]1[C@@H]2S[C@@H]21
1. C=C(S)/C=C/C=S; energy change -132 ± 2 kJ/mol
2. C=C(S)/C=C\C=S; energy change -117 ± 2 kJ/mol
3. C=C1S[C@@H]1[C@@H]1CS1; energy change -92 ± 2 kJ/mol
4. CC(=S)[C@@H]1[C@@H]2S[C@@H]21; energy change -13 ± 2 kJ/mol

---

Start: N=C/N=C1C=C/1Br
1. BrC12C=C1N=CN2; energy change 19 ± 2 kJ/mol
2. N=C=N[C]/C=C/Br; energy change 43 ± 9 kJ/mol
3. N=C=NC1=CC1Br; energy change -28 ± 2 kJ/mol

---

Start: CCC1=CN1C.OC1NNC1=S
1. CCC1=CN1C.O=CNNC=S; energy change -112 ± 4 kJ/mol
2. C=C(CC)[N-]C.OC1N=[NH+]C1=S; energy change -67 ± 9 kJ/mol

---

Start: C=CC1(C)CCSN1
1. C[C@@H]1N2SCC[C@]12C; energy change 33 ± 2 kJ/mol
2. C=CC(C)(N)CC=S; energy change 29 ± 2 kJ/mol
3. C[C@@H]1[C@@H]2CSN[C@]12C; energy change 28 ± 2 kJ/mol
4. C=CC(C)(C=C)NS; energy change 86 ± 2 kJ/mol
5. C.C=CC1=NSCC1; energy change 18 ± 2 kJ/mol

---

Start: CSSC1CO1.N=NC1CCO1
1. CSS[C@@H](O)C/N=N/[C@@H]1CCO1; energy change -160 ± 4 kJ/mol
2. C1C[C@@H](/N=[NH+]/[C@H]2CO2)O1.CS[S-]; energy change 45 ± 4 kJ/mol

---

Start: O[C@@]1(F)SS[C@H]2CC[C@]21P
1. F.O=C1SS[C@H]2CC[C@@]12P; energy change -3 ± 3 kJ/mol
2. O=C(F)[C@]1(P)CC[C@@H]1SS; energy change -14 ± 3 kJ/mol
3. OC1(F)S[S+]2[CH-]CCC21P; energy change 84 ± 3 kJ/mol
4. O[C@]12CC[C@H](SS1)[C@@]2(F)P; energy change -24 ± 3 kJ/mol
5. OS[C@H]1CC[C@@]1(P)C(F)=S; energy change 128 ± 3 kJ/mol
6. O[C@@](F)(SS)[C@@]1(P)C=CC1; energy change 89 ± 3 kJ/mol